Easiest reactions found, calculated (gas phase, electronic energies; reactants and products apart; closed-shell steps only; from a machine-learned potential)

{"reactant": "CS[C@@H](S)O[C@@H](N)CF", "reactions_kcal_mol": [{"product": "CS.NC(CF)OC=S", "barrier": 37.9, "reaction_energy": 11.4, "error": 0.7, "type": "loss of methanethiol"}, {"product": "CSC=S.NC(O)CF", "barrier": 43.9, "reaction_energy": 3.2, "error": 0.7}, {"product": "CSC(O)S.N=CCF", "barrier": 50.5, "reaction_energy": 16.4, "error": 0.6}, {"product": "CSC(O)S.N/C=C\\F", "barrier": 51.3, "reaction_energy": 16.9, "error": 0.6}, {"product": "C=C(N)OC(S)SC.F", "barrier": 69.6, "reaction_energy": 9.5, "error": 0.7, "type": "loss of hydrogen fluoride"}]}

* * *

{"reactant": "CON1C(=O)N1CN", "reactions_kcal_mol": [{"product": "CONC(=O)/N=C/N", "barrier": 22.0, "reaction_energy": -58.1, "error": 0.6}, {"product": "CO/N=C(O)\\N=C\\N", "barrier": 29.8, "reaction_energy": -46.5, "error": 2.1}, {"product": "CO/C(N=O)=N/CN", "barrier": 48.5, "reaction_energy": -14.3, "error": 2.1}, {"product": "C=O.NCN1N=C1O", "barrier": 61.5, "reaction_energy": -1.7, "error": 0.8, "type": "loss of formaldehyde"}]}

* * *

{"reactant": "C=CCOCF.O=C1N2CC12Br", "reactions_kcal_mol": [{"product": "O=C=NC[C@@]1(Br)C[C@@H]1COCF", "barrier": 19.0, "reaction_energy": -67.5, "error": 0.8}, {"product": "O=C(CCCOCF)C1(Br)C=N1", "barrier": 41.9, "reaction_energy": -37.6, "error": 0.8}]}

* * *

{"reactant": "COOOC(C)CO", "reactions_kcal_mol": [{"product": "C/C=C/O.COOO", "barrier": 67.4, "reaction_energy": 19.1, "error": 0.4}, {"product": "C=O.CCOOOC", "barrier": 100.0, "reaction_energy": 22.8, "error": 0.4, "type": "loss of formaldehyde"}]}